Calculated reactions, lowest barriers found (electronic energies, gas phase; reactants and products apart; closed-shell steps only)

product, reaction energy, barrier (kJ/mol)

Start: O=CCCOC=O
C=CC=O.O=CO	55 ± 1	186 ± 1  (loss of formic acid)
OC1OC=CCO1	50 ± 1	199 ± 2
C=COC=O.C=O	144 ± 1	268 ± 1  (loss of formaldehyde)
O=COC/C=C/O	31 ± 1	289 ± 1  ([1,3] hydrogen shift)
O=COC/C=C\O	33 ± 1	297 ± 1  ([1,3] hydrogen shift)
O=C1OCCCO1	-35 ± 1	311 ± 1
CCC=O.O=C=O	-86 ± 1	351 ± 1  (loss of carbon dioxide)

* * *

Start: CNC1C(=O)C1=C=O
C/[NH+]=C/C(=O)C#C[O-]	-27 ± 2	18 ± 2  (ring opening)
CNC=C=C=O.[C-]#[O+]	-93 ± 2	97 ± 2  (retro-[2+1] cycloaddition)

* * *

Start: CC(=O)OC(C#N)CO
C[C@]1(O)OC[C@H](C#N)O1	23 ± 3	187 ± 3
CC(=O)O.N#C/C=C/O	19 ± 3	233 ± 3  (loss of acetic acid)
C=O.CC(=O)OC=C=N	208 ± 3	234 ± 3  (loss of formaldehyde)
CC(=O)OCC(O)C#N	-13 ± 3	234 ± 3
CC(=O)O.N#C/C=C\O	8 ± 3	237 ± 3  (loss of acetic acid)
C=C(O)OC(C#N)CO	111 ± 3	323 ± 3  ([1,3] hydrogen shift)
CC(=O)OC1COC1=N	47 ± 3	331 ± 3

* * *

Start: CC(=O)OC(N)CBr
CC(=O)O.N=CCBr	72 ± 2	111 ± 2  (loss of acetic acid)
CC(=O)O.N/C=C\Br	69 ± 2	150 ± 2  (loss of acetic acid)
CC(N)=O.O=CCBr	68 ± 2	218 ± 2

* * *

Start: CC1=CN2CC2C1=N
C=C/N=C\C(C)=C=N	63 ± 2	193 ± 9
CC1=C2NC2CN=C1	133 ± 2	200 ± 2  ([1,5] shift of a group)
CC1=C2NCC2N=C1	66 ± 2	236 ± 9  ([1,5] shift of a group)
CC1C=NC=CC1=N	-69 ± 2	264 ± 9
C/C(C#N)=C/N1CC1	17 ± 2	410 ± 3

* * *

Start: F/C=C1/OC1F.O=CC(F)Br
O[C@H](/C(F)=C1\O[C@H]1F)[C@@H](F)Br	-79 ± 3	286 ± 3  (addition)

* * *

Start: N#CC(Cl)N1CO1
N#CC(Cl)NC=O	-287 ± 2	156 ± 9
N#CC1OCN1Cl	-32 ± 2	200 ± 3
N#C/C(Cl)=N\CO	-199 ± 2	204 ± 2
N#C/C(Cl)=N/CO	-207 ± 2	204 ± 2
N#COC/N=C/Cl	-155 ± 2	224 ± 9
C=O.N#CC(=N)Cl	-134 ± 2	242 ± 2  (loss of formaldehyde)
N#C/C=N/COCl	-35 ± 2	266 ± 9

* * *

Start: C#CCCC(OC(C)=O)S(C)(=O)=O
C#CCCC1OC(C)(O)OS1(=C)=O	216 ± 4	249 ± 4
C#CCCC(OC(C)=O)S(=C)(=O)O	185 ± 4	265 ± 4  ([1,3] hydrogen shift)
C#CCCC(OC(C)=O)=S(C)(=O)O	200 ± 4	289 ± 4  ([1,3] hydrogen shift)
C#CC=C.CC(=O)OC=S(C)(=O)O	311 ± 4	370 ± 4